Substituent effects on [R]C(C)=O with hydrazine (addition), calculated (gas phase, no zero-point energy; relative to separate molecules; lowest routes found; ±0.6 kcal/mol)

R = trifluoromethoxy: CC(=O)OC(F)(F)F.NN → CC(O)(NN)OC(F)(F)F

| R | barrier (kcal/mol) | reaction energy (kcal/mol) |
|---|---|---|
| methoxycarbonyl | 25 | -19 |
| fluoromethyl | 27 | -14 |
| allyl | 27 | -15 |
| H | 28 | -17 |
| 4-chlorophenyl | 32 | -12 |
| trifluoromethoxy | 33 | -7 |